Addition, calculated (gas phase, electronic energies; relative to separate molecules; closed-shell steps only; from a machine-learned potential, ±0.8 kcal/mol)

(reaction energy; kcal/mol)
CC(=O)SC#N.SCC1=NC1>>CC(=O)SC(=N)N1C/C1=C\S  -10.9
C=C1PC1(C)C.CC1=CC1(C)F>>CC1(C)P=C1C[C@]1(C)C[C@]1(C)F  -42.1
C=C=C=CSS.C[C@H](Cl)[C@H](C)Cl>>C=C=C(CSS)C[C@H](Cl)[C@H](C)Cl  -29.1
CCPC(=O)Br.CS/C(Cl)=C/O>>CCP[C@](O)(Br)[C@](Cl)(C=O)SC  -3.0
C=CC=C=NC.NC/N=C\S>>C=C/C=C(\NC)N(C=S)CN  -38.5
C=C1C2=NN(O)NNN12.CC(=S)OCl>>C=C(OCl)SCC1C2=NN(O)NNN21  -10.7
C/C=C\CCCl.CNC(=O)CCl>>C=C[C@H](CCCl)O[C@H](CCl)NC  15.6
C=NC1=CC1.CN(O)C(F)Cl>>C=NC1(C(F)(Cl)N(C)O)CC1  -50.4
C/C=C\ONC.O=c1oscc1O>>C=C[C@H](ONC)[C@]1(O)CSOC1=O  -10.4
CC1=CC(Br)O1.CCC1[SH+][BH-]1C>>CCC1[BH-](C)[S+]1C1(C)CC(Br)O1  -28.6
C1=NCN[SiH2]1.CC(C=O)NO>>C[C@H](NO)[C@H](O)[C@@H]1N=CN[SiH2]1  -33.6
CC/N=C\NP.SN1CC=CC1>>CCN(/C=N\P)C1CCN(S)C1  -21.2
C1C2=C1P2.CC(Cl)=C(O)O>>C[C@](Cl)(C(=O)O)[C@@]12C[C@@H]1P2  -96.4
CCOC=S.N/C(=C/O)CO>>CCOCSC(O)/C(N)=C/O  -14.7
C1=NCN[SiH2]1.CC(C=O)NO>>C[C@H](NO)[C@H](O)[C@H]1N=CN[SiH2]1  -30.7
C=C(C=N)CO.C=C1CN=C1F>>C=C1CNC1(F)C/C(C=N)=C\O  -32.3
C=NOCNC.CC1N=CN1C>>CNCONCC1N=C(C)N1C  -16.9
C=C(Cl)C(=O)Cl.NS[SiH2]O>>NS[SiH](O)C/C(Cl)=C(\O)Cl  -19.9
C=C1PC1(C)C.CC1=CC1(C)F>>C=C1[C@H](C[C@@H]2PC2(C)C)[C@@]1(C)F  -34.7
C1=NCN[SiH2]1.CC(C=O)NO>>C[C@H](CO[C@H]1N=CN[SiH2]1)NO  -14.0
C=C(Cl)C(=O)Cl.NS[SiH2]O>>C/C(Cl)=C(/Cl)O[SiH](O)SN  -44.6
CC1NO1.O=C1N2CC12S>>C[C@H]1ON1[C@@]1(O)N2C[C@]21S  -9.2
C=CNC=O.CO/C=C(/C)Cl>>CO[C@H](C/C=N\C=O)[C@@H](C)Cl  -15.6
C=C[SiH2]C.CC(=S)C(=N)S>>C=C(SC(C)[SiH2]C)C(=N)S  -19.2
C/C=C/C=O.C=C=CCCl>>C=C[C@H](C=O)[C@@H](C=C)CCl  -28.2